Substituent effects on [R]C1CNC1=O ([1,3] hydrogen shift), calculated (electronic energies, gas phase; closed-shell steps only; lowest routes found; ±2 kJ/mol)

R = methoxymethyl: COCC1CNC1=O → COCC1=C(O)NC1

barrier relative to R = H, reaction energy (kJ/mol)
R = isopropyl, 5, 134
R = dihydroxyboryl, -27, 103
R = hydroxy, 16, 134
R = mercapto, -13, 111
R = fluoro, 25, 140
R = vinyl, -6, 108
R = bromo, 1, 126
R = cyanomethyl, 4, 122
R = cyclopropyl, 9, 133
R = ethyl, 4, 133
R = amino, 10, 126
R = silyl, -28, 110
R = 4-(trifluoromethyl)phenyl, -2, 105
R = trifluoromethyl, -9, 118
R = H, 0, 135
R = chloro, 5, 125
R = difluoromethyl, 1, 125
R = phenoxy, 16, 134
R = cyano, -24, 96
R = fluoromethyl, -9, 128
R = methylsulfonyl, -118, 103
R = methyl, 3, 131
R = acetoxy, 21, 116
R = formyl, -34, 82
R = acetamido, 16, 105
R = 2-hydroxyethyl, 7, 123
R = methylthio, -10, 115
R = trimethylsilyl, -24, 117
R = chloromethyl, 12, 128
R = aminomethyl, 11, 126
R = phenyl, -2, 109
R = propynyl, -16, 103
R = acetyl, -26, 88
R = cyclobutyl, 7, 133
R = dimethylamino, 2, 128
R = methoxy, 19, 133
R = methoxymethyl, 2, 127
(R = H: 369 kJ/mol)